Easiest reactions found, calculated (gas phase, electronic energies; products apart; ±0.6 kcal/mol)

From CC1/C(=C(\O)Cl)N1C
1. CC1C(=C=O)N1C.Cl; energy change 14 kcal/mol   Ea = 48 kcal/mol  (loss of hydrogen chloride)
2. CC[N+](C)=C=C([O-])Cl; energy change -12 kcal/mol   Ea = 61 kcal/mol
3. C.CN1C=C1C(=O)Cl; energy change 34 kcal/mol   Ea = 86 kcal/mol  (loss of methane)